Easiest reactions found, calculated (gas phase, no zero-point energy)

product, barrier, reaction energy (kcal/mol)

Reactions of B[C@]12COO[C@@]1(S)C2
O=C1CC2([BH2-][SH+]1)CO2	12.2 ± 0.6	-66.8 ± 0.6
O=CC1[BH2-][SH+]C(=O)C1	16.8 ± 2.1	-94.8 ± 0.6
BC1COOC(=S)C1	44.3 ± 0.6	-15.8 ± 0.6
CC12[BH2-][S+]=C1OOC2	56.4 ± 0.7	-21.8 ± 0.6